Calculated reactions, lowest barriers found (gas phase, no zero-point energy; closed-shell steps only; ±0.6 kcal/mol)

F[C@@H]1C[C@]2(S)C[C@@H]2O1
1. C[C@@H]1O[C@H](F)CC1=S; Ea = 58.6 kcal/mol, ΔE -14.8 kcal/mol
2. C[C@@H](F)O[C@H]1CC1=S; Ea = 89.7 kcal/mol, ΔE 25.2 kcal/mol